Computed reactions, easiest found (electronic energies, gas phase; ±0.5 kcal/mol)

**C=C[C@H]1[C@H]2C[C@@H]12**

| product | barrier (kcal/mol) | reaction energy (kcal/mol) | kind |
|---|---|---|---|
| C=C/C=C/C=C | 34 | -32 |  |
| C1=C[C@@H]2C[C@H]2C1 | 64 | 26 | [1,3] shift of a group |

**NC1[C@@H]2C[C@@H]12**

| product | barrier (kcal/mol) | reaction energy (kcal/mol) | kind |
|---|---|---|---|
| N=CC1CC1 | 38 | -24 |  |
| [NH3+][C@H]1[C-]2C[C@H]21 | 69 | 66 | [1,3] hydrogen shift |